Computed activation energies (electronic energies, gas phase; from a machine-learned potential, ±3 kJ/mol)

reaction, barrier (kJ/mol)
C=COC(Br)=C=NC>>C/N=C1/C[C@H]2O[C@@]12Br  158
C=COC(Br)=C=NC>>C#C.C/N=C\C(=O)Br  215
C=COC(Br)=C=NC>>Br.C=COC#CN=C  249
COC1=CCC(C(N)=O)C1=N>>COC1=CCC(C(=N)O)C1=N  222
COC1=CCC(C(N)=O)C1=N>>COC1=CC/C(=C(/[NH3+])[O-])C1=N  283
COC1=CCC(C(N)=O)C1=N>>CO[C@]12C=C[C@H](C1=N)[C@@]2(N)O  299
COC1=CCC(C(N)=O)C1=N>>COC1=CCC(C(N)=O)=C1N  311
COC1=CCC(C(N)=O)C1=N>>COC1=CCCC1=N.N=C=O  390
COC1=CCC(C(N)=O)C1=N>>COC1=C(N)C(C(N)=O)C=C1  396
COC1=CCC(C(N)=O)C1=N>>CO/C=C/CC(C#N)C(N)=O  452
COC1=CCC(C(N)=O)C1=N>>COC(=C=N)/C=C\CC(N)=O  458